Loss of carbon dioxide, calculated (gas phase, no zero-point energy; products apart; closed-shell steps only; from a machine-learned potential)

reaction energy in kJ/mol
CS(=O)(=O)N(C=O)C(=O)O → CS(=O)(O)=NC=O.O=C=O: 65 ± 3
C=CN(C(=C)C)C(=O)O → C=C(C)/N=C/C.O=C=O: -22 ± 3
CC#CN(Cl)C(=O)O → CC=C=NCl.O=C=O: -92 ± 2
O=C(O)N(c1ccco1)C(F)F → FC(F)/N=C1/CC=CO1.O=C=O: -8 ± 4
O=C(O)N(Cl)Oc1ccccc1 → ClNOc1ccccc1.O=C=O: -49 ± 4
C#CN(CCO)C(=O)O → C=C=NCCO.O=C=O: -65 ± 3
CC#CN(C(=O)O)c1ccc(C(F)(F)F)cc1 → CC=C=Nc1ccc(C(F)(F)F)cc1.O=C=O: -61 ± 5
C#CN(CC(=O)O)C(=O)O → C=C=NCC(=O)O.O=C=O: -59 ± 3
O=C(O)N(S)c1ccc(F)cc1 → Fc1ccc(NS)cc1.O=C=O: -18 ± 4
C=CCN(OC(F)(F)F)C(=O)O → C=CCNOC(F)(F)F.O=C=O: -18 ± 4
CC#CN(Oc1ccccc1)C(=O)O → CC#CNOc1ccccc1.O=C=O: -21 ± 4
O=C(O)N(O)c1ccc(C(F)(F)F)cc1 → O=C=O.ONc1ccc(C(F)(F)F)cc1: -18 ± 4
C=C(C)N(C(=O)O)C(=O)OC → C=C(C)NC(=O)OC.O=C=O: -56 ± 3
COc1ccc(NC(=O)O)cc1 → COc1ccc(N)cc1.O=C=O: 11 ± 4
C=CN(C(=O)O)c1ccc(Cl)cc1 → C=CNc1ccc(Cl)cc1.O=C=O: -3 ± 4
C=C(C)NC(=O)O → C=C(C)N.O=C=O: 6 ± 2
N#CN(C(=O)O)c1ccncc1 → N#CNc1ccncc1.O=C=O: -36 ± 4
CSN(C(C)=O)C(=O)O → CSNC(C)=O.O=C=O: -34 ± 3
C[Si](C)(C)NC(=O)O → C[Si](C)(C)N.O=C=O: 24 ± 2
CC(C)N(C(=O)O)c1ccccc1 → CC(C)/N=C1\C=CC=CC1.O=C=O: 113 ± 4
O=C(O)N([SiH3])C1CO1 → O=C=O.[SiH3]NC1CO1: 4 ± 2
N#CNC(=O)O → N#CN.O=C=O: -22 ± 2
C=CN(C(=O)O)c1ccc(Cl)cc1 → C=C/N=C1\C=CC(Cl)=CC1.O=C=O: 113 ± 4
C=CN(CF)C(=O)O → C/C=N\CF.O=C=O: 7 ± 2
COC(=O)N(N)C(=O)O → C[NH2+]/N=C(\[O-])O.O=C=O: 5 ± 3